Calculated reaction energies (electronic energies, gas phase; reactants and products apart; closed-shell steps only)

# S=CC1=CS1

| product | reaction energy (kcal/mol) | kind |
|---|---|---|
| S=C=CC=S | -30.9 ± 0.3 |  |
| [S-]C1=C[S+]=C1 | 15.0 ± 2.1 | [1,4] shift of a group |

---

# [BH3-]O/C(COC)=[S+]\C

| product | reaction energy (kcal/mol) | kind |
|---|---|---|
| BOC(COC)SC | -27.4 ± 0.6 | [1,3] hydrogen shift |
| [BH3-][O+](C)C(=S)COC | 25.1 ± 0.6 | [1,3] shift of a group |
| C=O.[BH3-][OH+]C(=C)SC | 32.2 ± 0.6 | loss of formaldehyde |
| C/[S+]=C1/C[BH2-]O1.CO | -2.7 ± 0.6 | loss of methanol |

---

# CCC1OC=C=CO1

| product | reaction energy (kcal/mol) | kind |
|---|---|---|
| C#CC=O.CCC=O | -9.6 ± 0.3 | retro-[4+2] cycloaddition |
| C1=C[C@@H]2CC[C@H](O1)O2 | -58.0 ± 0.4 |  |

---

# CC(C)(Cl)N=N.CC1=CNC1

| product | reaction energy (kcal/mol) | kind |
|---|---|---|
| CC(C)(Cl)N(N)C1(C)C=NC1 | -20.8 ± 0.8 | addition |
| CC(C)=NNC1=C(C)CN1.Cl | -14.5 ± 0.8 |  |

---

# C=C1[C@@H]2C(=S)[C@H]12.O=CC1=CNC1

| product | reaction energy (kcal/mol) | kind |
|---|---|---|
| S=C1[C@@H]2[C@H]1[C@@]21COC=C2CN[C@@H]21 | -26.4 ± 0.9 | [4+2] cycloaddition |
| C[C@]1([C@@]2(C=O)C=NC2)[C@@H]2C(=S)[C@@H]21 | -33.0 ± 0.9 | addition |

---

# CC(C)(S)/C=C\F

| product | reaction energy (kcal/mol) | kind |
|---|---|---|
| CC(C)=CC(F)S | -2.7 ± 0.5 | [1,3] shift of a group |
| C=CF.CC(C)=S | 18.3 ± 0.5 |  |
| C=C(C)/C=C\F.S | 16.9 ± 0.5 | loss of hydrogen sulfide |
| CC1(C)SC1CF | -7.3 ± 0.5 |  |
| CC1(C)[SH+][C-]1CF | 52.9 ± 0.5 |  |
| C=C(F)C(C)(C)S | -4.2 ± 0.5 |  |

---

# C[C@@H]1OCC[C@]1(N)CCl

| product | reaction energy (kcal/mol) | kind |
|---|---|---|
| C[C@@H]1OCC[C@]1([NH3+])[CH-]Cl | 61.0 ± 0.6 | [1,3] hydrogen shift |
| CC1OCC=C1CCl.N | 16.4 ± 0.6 | loss of ammonia |
| CC1=C(CCl)CCO1.N | 10.5 ± 0.6 | loss of ammonia |
| CCOC(C)C(=N)CCl | 11.3 ± 0.6 |  |
| CC1OCCC1=N.CCl | 18.8 ± 0.6 | loss of chloromethane |
| C[C@@]1(CCl)OCC[C@@H]1N | 0.0 ± 0.6 |  |

---

# NC1CCC=N1

| product | reaction energy (kcal/mol) | kind |
|---|---|---|
| C1=CN=CC1.N | 16.1 ± 0.4 | loss of ammonia |
| N=CCCC=N | 13.7 ± 0.4 |  |
| [C-]#[N+]C(N)CC | 16.2 ± 0.4 |  |
| C=CC/N=C/N | 13.9 ± 0.4 |  |
| CC/C=N\C=N | 14.1 ± 0.4 |  |